Loss of formaldehyde: 25 computed examples (gas phase, electronic energies; products apart, ions in contact; closed-shell steps only)

(barrier, reaction energy; kcal/mol)
CCOC(=O)OCS → C=O.CCOC(=O)S: 62.6 ± 0.6, 22.9 ± 0.6
O=CCOC(=O)OCBr → C=O.O=CCOC(=O)Br: 55.3 ± 0.7, 26.1 ± 0.6
COC(=O)COC(=O)OCS(C)(=O)=O → C=O.CS(=O)(=O)COC(=O)OCC=O: 123.5 ± 1.0, 36.9 ± 1.0
COC(=O)OC[N+](=O)[O-] → C=O.COC(=O)ON=O: 52.9 ± 0.6, 20.1 ± 0.6
C=C=C(CCCN)OC → C=O.CC#CCCCN: 51.2 ± 0.6, 8.8 ± 0.6
O=C(OCC1CO1)OC[N+](=O)[O-] → C=O.O=NOC(=O)OCC1CO1: 53.3 ± 0.8, 19.6 ± 0.8
CCCOC(=O)OC → C=O.CCCOC=O: 95.4 ± 0.3, 27.8 ± 0.3
COC(=O)OCCl → C=O.O[C]OCCl: 110.7 ± 0.5, 72.8 ± 0.5
COC(=O)OCBr → C=O.O=COCBr: 97.6 ± 0.5, 28.4 ± 0.5
COC(=O)OCCCl → C=O.O=COCCCl: 95.8 ± 0.6, 28.1 ± 0.6
COC(=O)OCN → C=O.COC(N)=O: 52.7 ± 0.5, 16.3 ± 0.5
C[Si](C)(C)COC(=O)OCC#N → C=O.C[Si](C)(C)COC(=O)C#N: 87.7 ± 0.8, 29.6 ± 0.8
C[C@H](F)/C=C(/CCO)[C@@H](C)S → C=C(C[C@H](C)F)[C@@H](C)S.C=O: 46.0 ± 0.8, 17.6 ± 0.8
N#CCCOC(=O)Br → C=C=NC(=O)Br.C=O: 76.4 ± 0.6, 52.6 ± 0.6
COC(=O)OCC(C)(C)C → C=O.CC(C)(C)COC=O: 95.6 ± 0.4, 27.9 ± 0.4
O=C(OCCCO)OCC(F)(F)F → C=O.CCOC(=O)OCC(F)(F)F: 95.4 ± 0.9, 18.0 ± 0.9
COCOC(=O)OC[N+](=O)[O-] → C=O.COCOC(=O)ON=O: 53.3 ± 0.8, 20.4 ± 0.8
COC(=O)COC(=O)OCBr → C=O.COC(=O)COC(=O)Br: 56.0 ± 0.8, 25.1 ± 0.8
OCCC(O)(F)CF → C=O.CC(O)(F)CF: 93.3 ± 0.6, 18.1 ± 0.6
C/C([O-])=C\C(=O)CCCO → C=O.CCC(=O)/C=C(\C)[O-]: 97.1 ± 0.5, 12.9 ± 0.4
CC(=O)[C@@]1(CO)C[C@H]1F → C/C(O)=C1\CC1F.C=O: 50.2 ± 0.6, 42.6 ± 0.6
COC(=O)OCC(C)C → C=O.CC(C)CO[C]O: 107.6 ± 0.4, 70.3 ± 0.4
C=CCC(=O)C(CO)CS → C=CCC(=O)CCS.C=O: 92.8 ± 0.7, 18.5 ± 0.7
CC(C)(C)COC(=O)OCC(N)=O → C=O.CC(C)(C)C(=O)OCC(N)=O: 115.6 ± 0.9, 25.2 ± 0.9
COCOC(=O)OC → C=O.COCO[C]O: 107.9 ± 0.3, 72.8 ± 0.3